Computed reactant, transition state and product (electronic energies, gas phase; ±0.5 kcal/mol)

N#C[C@]12N[C@H]1[C@H]2Cl → N#C/C(C=N)=C\Cl

10
reactant, positions in Å
N 0.71 -1.31 -2.56
C 0.34 -0.73 -1.63
C -0.13 -0.02 -0.50
N 0.05 1.41 -0.15
C 0.51 0.36 0.77
C -0.73 -0.44 0.79
Cl -2.27 0.20 1.36
H 0.86 1.76 -0.66
H 1.50 0.18 1.14
H -0.62 -1.49 1.04

10
transition state, 27.0 kcal/mol above the reactant
N -0.10 -0.83 -2.93
C -0.01 -0.68 -1.78
C 0.14 -0.64 -0.40
N 0.28 1.46 -0.07
C 0.62 0.35 0.64
C -0.64 -0.58 0.79
Cl -2.28 0.01 0.88
H 1.13 1.98 -0.30
H 1.48 0.21 1.28
H -0.42 -1.34 1.52

10
product, -46.0 kcal/mol relative to the reactant
N -1.32 0.42 -2.44
C -0.85 0.18 -1.41
C -0.29 -0.14 -0.13
N 1.65 1.16 -0.59
C 1.02 0.41 0.23
C -0.95 -0.92 0.75
Cl -2.47 -1.61 0.46
H 2.54 1.45 -0.19
H 1.39 0.14 1.22
H -0.52 -1.15 1.71

Bond lengths, start to saddle to product (Å; atoms in order): C3-N4 1.48, 2.12, 2.38; C5-C6 1.48, 1.57, 2.43